Calculated reactions, lowest barriers found (gas phase, no zero-point energy; relative to separate molecules; products apart, ions in contact; closed-shell steps only; from a machine-learned potential)

{"reactant": "Br.O=CCCl", "reactions_ev": [{"product": "OC(Br)CCl", "reaction_energy": -0.64, "barrier": 0.9, "error": 0.02, "type": "addition"}, {"product": "Cl.O=CCBr", "reaction_energy": -0.12, "barrier": 2.66, "error": 0.02}, {"product": "ClCCOBr", "reaction_energy": 0.98, "barrier": 3.57, "error": 0.02, "type": "addition"}]}
{"reactant": "OCNC1(F)OCNO1", "reactions_ev": [{"product": "F.OC/N=C1/OCNO1", "reaction_energy": 0.7, "barrier": 1.76, "error": 0.03, "type": "loss of hydrogen fluoride"}, {"product": "C=O.NC1(F)OCNO1", "reaction_energy": 0.76, "barrier": 2.22, "error": 0.03, "type": "loss of formaldehyde"}, {"product": "C=NC1(F)OCNO1.O", "reaction_energy": 0.74, "barrier": 2.52, "error": 0.03, "type": "loss of water"}, {"product": "OC/N=C(\\F)OCNO", "reaction_energy": 0.7, "barrier": 2.87, "error": 0.03}]}
{"reactant": "C=NC(Cl)CCN", "reactions_ev": [{"product": "NCC/C=N/CCl", "reaction_energy": -0.08, "barrier": 1.63, "error": 0.02, "type": "[1,3] shift of a group"}, {"product": "ClC1CCNCN1", "reaction_energy": -0.5, "barrier": 1.93, "error": 0.02}, {"product": "C/N=C/Cl.C=CN", "reaction_energy": 0.85, "barrier": 2.23, "error": 0.02}, {"product": "C=NC(CN)CCl", "reaction_energy": 0.08, "barrier": 2.92, "error": 0.02}]}
{"reactant": "CC/C=C(S)\\N=C\\O", "reactions_ev": [{"product": "CC/C=C(/S)NC=O", "reaction_energy": -0.38, "barrier": 1.53, "error": 0.02, "type": "[1,3] hydrogen shift"}, {"product": "CC[C@H]1C(S)=N[C@H]1O", "reaction_energy": 0.4, "barrier": 1.57, "error": 0.02, "type": "ring closure (ring of 4)"}, {"product": "C/C=C/C(S)=N\\CO", "reaction_energy": 0.35, "barrier": 1.74, "error": 0.03, "type": "[1,5] hydrogen shift"}, {"product": "CCCC(=S)/N=C/O", "reaction_energy": -0.36, "barrier": 2.29, "error": 0.03, "type": "[1,3] hydrogen shift"}, {"product": "C=C/C(S)=N\\C(C)O", "reaction_energy": 0.31, "barrier": 2.94, "error": 0.02, "type": "[1,5] shift of a group"}, {"product": "C[C@H]1CC(S)=N[C@H]1O", "reaction_energy": -0.61, "barrier": 3.21, "error": 0.02}]}
{"reactant": "S=C1CP2C1[O+]2[BH-]1CC=COC1", "reactions_ev": [{"product": "B1CC=COC1.[S-]C1=C[O+]=PC1", "reaction_energy": 0.43, "barrier": 0.75, "error": 0.09}, {"product": "CB1CC=CO1.S=C1CP2OC12", "reaction_energy": -1.82, "barrier": 2.72, "error": 0.04}, {"product": "B1C=CCOC1.S=C1CP2OC12", "reaction_energy": 0.48, "barrier": 3.29, "error": 0.04}]}
{"reactant": "SC#CC1=CCCC1", "reactions_ev": [{"product": "S=C=CC1=CCCC1", "reaction_energy": -0.6, "barrier": 1.81, "error": 0.02}, {"product": "SC=C=C1C=CCC1", "reaction_energy": -0.05, "barrier": 3.44, "error": 0.02, "type": "[1,5] hydrogen shift"}]}
{"reactant": "C=COC.CCCl", "reactions_ev": [{"product": "CCCC(Cl)OC", "reaction_energy": -1.09, "barrier": 2.08, "error": 0.02}, {"product": "C=C[O+](C)CC.[Cl-]", "reaction_energy": 1.95, "barrier": 3.18, "error": 0.02, "type": "substitution at carbon"}, {"product": "CO[C@H](C)[C@@H](C)Cl", "reaction_energy": -1.01, "barrier": 3.72, "error": 0.02, "type": "addition"}, {"product": "COC(C)CCCl", "reaction_energy": -0.98, "barrier": 3.95, "error": 0.02, "type": "addition"}, {"product": "C=CC(C)Cl.CO", "reaction_energy": -0.18, "barrier": 3.98, "error": 0.02}, {"product": "COCCC(C)Cl", "reaction_energy": -0.99, "barrier": 4.13, "error": 0.02, "type": "addition"}, {"product": "C[OH+][CH-]CCCCl", "reaction_energy": 2.63, "barrier": 4.2, "error": 0.02, "type": "addition"}, {"product": "C=CCCCl.CO", "reaction_energy": -0.09, "barrier": 4.3, "error": 0.02}]}
{"reactant": "C=NC(C)(C=N)OCF", "reactions_ev": [{"product": "C/N=C(\\C)C=N.O=CF", "reaction_energy": -0.31, "barrier": 1.82, "error": 0.03}, {"product": "C#N.C/C(=C\\N)OCF", "reaction_energy": 0.42, "barrier": 1.92, "error": 0.03, "type": "loss of hydrogen cyanide"}, {"product": "C=N/C(C)=C/N.O=CF", "reaction_energy": -0.05, "barrier": 1.94, "error": 0.03}, {"product": "C#N.C/C(=C/N)OCF", "reaction_energy": 0.17, "barrier": 2.06, "error": 0.03, "type": "loss of hydrogen cyanide"}, {"product": "CC1NCN=C1OCF", "reaction_energy": -0.92, "barrier": 2.18, "error": 0.03}, {"product": "C/C(C=N)=N\\COCF", "reaction_energy": -0.15, "barrier": 2.43, "error": 0.03, "type": "[1,3] shift of a group"}, {"product": "C=C(C=N)OCF.C=N", "reaction_energy": 1.05, "barrier": 3.08, "error": 0.03}]}
{"reactant": "CN(C)C(=O)C(N)=C=O", "reactions_ev": [{"product": "C=[N+](C)C(=O)/C(N)=C/[O-]", "reaction_energy": 0.93, "barrier": 1.43, "error": 0.03, "type": "[1,5] hydrogen shift"}, {"product": "CN(C)/C(O)=C1/NC1=O", "reaction_energy": 1.68, "barrier": 2.0, "error": 0.03}, {"product": "CN(C)C(=O)C1NC1=O", "reaction_energy": 0.35, "barrier": 2.75, "error": 0.03}, {"product": "CN(C)C1(O)NC1=C=O", "reaction_energy": 2.16, "barrier": 2.76, "error": 0.03}]}
{"reactant": "CC1(F)NN1.NOC(=O)CO", "reactions_ev": [{"product": "CC1(F)NN1C(=O)CO.NO", "reaction_energy": 0.34, "barrier": 2.5, "error": 0.03}]}
{"reactant": "CC(C)(C)CCl.FB(F)F", "reactions_ev": [{"product": "CC(C)(C)C(Cl)B(F)F.F", "reaction_energy": 1.5, "barrier": 2.85, "error": 0.03}, {"product": "CC(C)(C)C(F)Cl.FBF", "reaction_energy": 2.16, "barrier": 3.9, "error": 0.03}, {"product": "CC(C)(CF)CCl.FBF", "reaction_energy": 2.25, "barrier": 4.02, "error": 0.03}]}
{"reactant": "C=[N+](C)[O-].CCl", "reactions_ev": [{"product": "CON(C)CCl", "reaction_energy": -0.59, "barrier": 1.66, "error": 0.02}, {"product": "CN(O)CCCl", "reaction_energy": -0.93, "barrier": 1.88, "error": 0.02, "type": "addition"}]}